Calculated start, saddle point and product (electronic energies, gas phase; ±0.5 kcal/mol)

N=C(N)C1OCS1 → C=S.N=C(N)C=O (retro-[2+2] cycloaddition)

13
reactant, positions in Å
N 2.24 -0.28 0.69
C 1.07 0.21 0.53
N 0.36 1.02 1.37
C 0.37 -0.14 -0.75
O -0.80 0.64 -1.01
C -1.71 -0.43 -1.27
S -0.56 -1.72 -0.68
H 2.63 -0.05 1.60
H 0.64 1.09 2.33
H -0.59 1.21 1.13
H 1.08 -0.11 -1.58
H -1.93 -0.52 -2.33
H -2.62 -0.34 -0.69

13
transition state, 36.1 kcal/mol above the reactant
N 2.37 0.23 0.29
C 1.13 0.46 0.52
N 0.54 1.12 1.56
C 0.22 -0.03 -0.52
O -1.00 0.33 -0.49
C -1.76 -0.68 -1.40
S -1.50 -2.22 -0.61
H 2.97 0.58 1.04
H 1.09 1.27 2.39
H -0.44 0.97 1.70
H 0.63 -0.62 -1.33
H -1.28 -0.55 -2.37
H -2.78 -0.31 -1.41

13
product, 4.1 kcal/mol relative to the reactant
N 2.32 -0.08 0.99
C 1.26 0.61 0.81
N 0.93 1.85 1.27
C 0.22 -0.01 -0.06
O -0.85 0.52 -0.26
C -2.22 -1.43 -1.92
S -1.34 -2.78 -2.02
H 2.99 0.39 1.60
H 1.44 2.25 2.03
H -0.02 2.14 1.14
H 0.50 -0.98 -0.49
H -2.10 -0.62 -2.62
H -2.96 -1.29 -1.14

Changing bonds at start, saddle and product (Å; atoms numbered as listed): C4–S7 1.84, 2.78, 3.73; O5–C6 1.43, 1.55, 2.90


BrC1CCCOC1 → Br.C1=CCOCC1 (loss of hydrogen bromide)

16
reactant, positions in Å
Br -2.26 0.03 -2.10
C -0.58 0.23 -1.14
C -0.81 0.85 0.22
C 0.52 0.86 0.98
C 1.13 -0.53 0.99
O 1.30 -1.02 -0.34
C 0.07 -1.14 -1.01
H 0.03 0.87 -1.77
H -1.22 1.85 0.13
H -1.54 0.24 0.76
H 0.37 1.20 2.01
H 1.22 1.55 0.50
H 2.11 -0.54 1.44
H 0.48 -1.22 1.55
H 0.28 -1.57 -1.99
H -0.61 -1.81 -0.47

16
transition state, 56.6 kcal/mol above the reactant
Br -2.92 -0.77 -0.37
C -0.43 0.29 -1.15
C -0.41 1.13 -0.03
C 0.58 0.84 1.08
C 0.95 -0.63 1.04
O 1.44 -0.96 -0.26
C 0.41 -0.94 -1.22
H -1.04 0.53 -2.01
H -0.72 2.16 -0.20
H -1.45 0.59 0.21
H 0.13 1.08 2.04
H 1.47 1.45 0.96
H 1.76 -0.86 1.73
H 0.09 -1.26 1.28
H 0.88 -0.97 -2.20
H -0.25 -1.81 -1.13

16
product, 19.2 kcal/mol relative to the reactant
Br -3.17 -0.93 0.61
C -0.21 0.46 -1.27
C -0.17 1.26 -0.20
C 0.59 0.87 1.04
C 0.94 -0.61 0.99
O 1.49 -0.95 -0.27
C 0.53 -0.85 -1.30
H -0.78 0.73 -2.15
H -0.69 2.21 -0.21
H -2.13 -0.15 0.04
H -0.01 1.07 1.93
H 1.49 1.47 1.12
H 1.68 -0.87 1.73
H 0.04 -1.21 1.17
H 1.08 -0.94 -2.24
H -0.18 -1.68 -1.25

Bond lengths, start to saddle to product (Å; atoms in order): Br1–C2 1.95, 2.82, 3.77; C3–H10 1.09, 1.20, 2.42; Br1–H10 2.96, 2.08, 1.43


Cc1ccc(/C=C/[O-])cc1 → Cc1ccc(/[C-]=C/O)cc1 ([1,3] hydrogen shift)

19
reactant, positions in Å
C -0.42 2.32 -1.04
C -1.64 2.71 -1.58
O -1.93 3.82 -2.10
C -0.12 1.05 -0.46
C 1.18 0.79 0.05
C 1.53 -0.43 0.62
C 0.61 -1.48 0.73
C 0.99 -2.78 1.39
C -0.67 -1.24 0.23
C -1.03 -0.03 -0.34
H 0.39 3.05 -1.06
H -2.44 1.95 -1.55
H 1.92 1.57 -0.02
H 2.54 -0.56 0.99
H 1.01 -2.70 2.48
H 1.98 -3.11 1.07
H 0.28 -3.57 1.13
H -1.41 -2.03 0.29
H -2.04 0.08 -0.71

19
transition state, 62.2 kcal/mol above the reactant
C -0.44 2.25 -1.02
C -1.63 2.63 -1.55
O -1.54 3.90 -2.00
C -0.10 0.98 -0.43
C 1.19 0.74 0.07
C 1.56 -0.47 0.65
C 0.66 -1.52 0.77
C 1.05 -2.82 1.42
C -0.63 -1.31 0.27
C -1.00 -0.11 -0.30
H -0.38 3.66 -1.54
H -2.58 2.12 -1.67
H 1.91 1.55 -0.01
H 2.58 -0.59 1.01
H 1.06 -2.74 2.51
H 2.05 -3.14 1.11
H 0.35 -3.61 1.16
H -1.36 -2.12 0.34
H -2.02 0.01 -0.67

19
product, 43.0 kcal/mol relative to the reactant
C -0.22 2.32 -0.97
C -1.42 2.60 -1.48
O -1.70 3.85 -2.04
C 0.01 0.99 -0.40
C 1.28 0.68 0.12
C 1.58 -0.56 0.69
C 0.63 -1.57 0.77
C 0.94 -2.89 1.41
C -0.64 -1.29 0.26
C -0.94 -0.05 -0.30
H -0.84 4.29 -1.92
H -2.32 1.99 -1.54
H 2.04 1.45 0.06
H 2.58 -0.74 1.07
H 0.94 -2.83 2.50
H 1.93 -3.26 1.11
H 0.20 -3.65 1.13
H -1.41 -2.05 0.31
H -1.94 0.11 -0.68

Bond lengths, start to saddle to product (Å; atoms in order): C1–H11 1.09, 1.50, 2.28; O3–H11 2.65, 1.27, 0.97